Ring closure (ring of 4), calculated reaction energy and barrier (electronic energies, gas phase; closed-shell steps only; from a machine-learned potential)

reaction energy, barrier in eV
BC1(C)OCSC1=C>>C=C1[S+]2[BH2-]C1(C)OC2  +0.18 ± 0.02  0.23 ± 0.02
C=C1CCNC1=C=S>>S=C1CC2=C1NCC2  +0.42 ± 0.02  1.66 ± 0.03
O=C=C(COC(F)(F)F)c1cccs1>>O=C1C(COC(F)(F)F)=C2SC=CC12  +1.17 ± 0.04  1.67 ± 0.04
C/N=N/C(OC)=C(/CO)OC>>COC1=NN(C)C1(CO)OC  -0.08 ± 0.03  1.74 ± 0.03
C=CC(=O)C(=O)C(C)=O>>CC(=O)C(=O)C1=CCO1  +0.95 ± 0.02  2.27 ± 0.02
C=C(C)C(=O)C=O>>CC1=C(C=O)OC1  +1.01 ± 0.01  2.29 ± 0.01
CCCC#CC(=N)N>>CCCC1=C=C([NH-])[NH2+]1  +2.63 ± 0.02  2.77 ± 0.02